Calculated relative energies of isomers, eV (electronic energies, gas phase; best shapes found; machine-learned potential, ±0.02 eV)

O=C(O)CNC(=O)O < O=C1NCC(O)(O)O1 < O=C(O)CN=C(O)O < O=C1CNC(O)(O)O1 < O=C(O)NC=C(O)O < N=C(O)OCC(=O)O < OC1=NCC(O)(O)O1 < O=C(O)N1CC1(O)O < OC1=CNC(O)(O)O1
0.00, 0.55, 0.82, 0.83, 0.90, 1.07, 1.21, 1.88, 2.00

CCC1=CC(=O)NC1(C)F < CCC(=C=C=O)C(C)(N)F < CCC1=C=C(O)NC1(C)F < C/C=C(\C#CO)C(C)(N)F
0.00, 2.06, 2.69, 2.70

CC=C1CC(C)(NC=O)C1 < CC=C1CC(C)(/N=C/O)C1 < CC#CCC(C)(C)/N=C/O
0.00, 0.50, 0.74

CC1=NCC(C(C)C)CC1 < C=N/C(C)=C\CCC(C)C ≈ C=CC(C/N=C/C)C(C)C < C=NC(C)C/C=C/C(C)C < C=C=NCC(CC)C(C)C
0.00, 1.04, 1.04, 1.08, 1.35

CC(C)=N/N=C\C=N/O < CC1(C)N=NCC=NO1 < C=C(C)O/N=C\CN=N < CC(C)=NN1CC1N=O
0.00, 0.51, 0.89, 1.51

O=C=C1CC(Cl)=C1F < O=C(Cl)C1=C(F)C=C1 < C=C1C(F)=C1C(=O)Cl < O=C(Cl)C12CC1=C2F
0.00, 0.73, 0.90, 1.61

CC(C)c1ccnc(O)c1 < CC(C)c1cc[nH]c(=O)c1 < CC(C)C1=CC=NC(=O)C1
0.00, 0.01, 1.00

CCC1(C)OOOC1(C)C < C=C(C)C(C)(CC)OOO < C=C(CC)C(C)(C)OOO
0.00, 0.64, 0.67

Oc1cc(C(F)(F)F)ccn1 < O=c1cc(C(F)(F)F)cc[nH]1 < O=C1C=C(C(F)(F)F)CC=N1 < O=C1CC(C(F)(F)F)=CC=N1
0.00, 0.02, 1.01, 1.05

C=CC/C=C/B(O)O < C=C[C@H]1C[C@H]1B(O)O < CC1CC=C1B(O)O < OB(O)CC1C=CC1 < CC1C/C1=C\B(O)O < C=C1CC1CB(O)O
0.00, 0.18, 0.19, 0.41, 0.52, 0.74